Computed reactions and their energies (gas phase, no zero-point energy; products apart; closed-shell steps only)

Reactions of CC/C=C(\CN)NC#N
  CCCC1(NC#N)CN1   ΔE = 52 ± 3 kJ/mol
Reactions of CC1=CC(N)(CS)CCN1
  C=C.CC(=N)/C=C(/N)CS   ΔE = 135 ± 3 kJ/mol  (retro-[4+2] cycloaddition)
  C=S.CC1=CC(N)CCN1   ΔE = 129 ± 3 kJ/mol
  CC1=CC(=N)CCN1.CS   ΔE = 53 ± 3 kJ/mol  (loss of methanethiol)
  C[C@@H]1NCC[C@@]2(CS)N[C@@H]12   ΔE = 82 ± 3 kJ/mol
  CCN/C(C)=C\C(=N)CS   ΔE = 25 ± 3 kJ/mol
Reactions of O=C1CCSC2ON12
  O=CN1SCCC1=O   ΔE = -251 ± 2 kJ/mol
  O=C1CCON1C=S   ΔE = -68 ± 2 kJ/mol
  OC1=CCSC2ON12   ΔE = 41 ± 3 kJ/mol  ([1,3] hydrogen shift)
Reactions of CCN(CCS)C(C)N
  CC=N.CCNCCS   ΔE = 62 ± 3 kJ/mol
  C=CS.CCNC(C)N   ΔE = 75 ± 3 kJ/mol
  C=CN(CC)CCS.N   ΔE = 57 ± 3 kJ/mol  (loss of ammonia)
  C=S.CCN(C)C(C)N   ΔE = 117 ± 3 kJ/mol
  C.CCN(C=N)CCS   ΔE = 24 ± 3 kJ/mol  (loss of methane)
Reactions of CC[C@@H](C)C1=C(N)C[C@H]1C
  C=C(N)/C(=C/C)C(C)CC   ΔE = -7 ± 3 kJ/mol  (ring opening)
  CCC(C)C(=C=N)C(C)C   ΔE = 10 ± 3 kJ/mol
  C[C@@H]1CC[C@]2(N)C[C@@H](C)[C@@H]12   ΔE = 48 ± 3 kJ/mol
Reactions of O=C1SC[BH-]1[NH2+]C1OC1F
  [O+]#C[BH-]1CSC(C(O)F)N1   ΔE = -134 ± 3 kJ/mol
  O=CSCBN[C@@H]1O[C@@H]1F   ΔE = -65 ± 3 kJ/mol
  O=CSCBN[C@@H]1O[C@H]1F   ΔE = -56 ± 3 kJ/mol
  O=C1BN[C@@H]([C@H](O)F)CS1   ΔE = -202 ± 3 kJ/mol
  O=C[BH-](C=S)[NH2+]C1OC1F   ΔE = 52 ± 3 kJ/mol
Reactions of CC1(Cl)C(=N)CC1=S
  C/C(Cl)=C1\CC(=N)S1   ΔE = -52 ± 2 kJ/mol  ([1,3] shift of a group)
  C/C(Cl)=C1/CC(=N)S1   ΔE = -53 ± 2 kJ/mol  ([1,3] shift of a group)
  CC1(Cl)C(=N)C=C1S   ΔE = -8 ± 2 kJ/mol
  CC1=C(NCl)CC1=S   ΔE = 88 ± 2 kJ/mol  ([1,3] shift of a group)
Reactions of CC1(S)C=CCC1=C=O
  CC1=C(C(=O)S)CC=C1   ΔE = -85 ± 3 kJ/mol  ([1,3] shift of a group)
  CC1=CC=CC1=C=O.S   ΔE = 22 ± 3 kJ/mol  (loss of hydrogen sulfide)
  C[C@@]1([S-])C=CC[C@H]1C#[O+]   ΔE = 152 ± 9 kJ/mol  ([1,3] hydrogen shift)
  CC(=S)/C=C\CC#CO   ΔE = 186 ± 3 kJ/mol
  C[C@@]12C=CC[C@]1(C=O)S2   ΔE = -34 ± 3 kJ/mol
  C[C@@]12S[C@@H]1CCC2=C=O   ΔE = -25 ± 3 kJ/mol
Reactions of CC(C)=C=NC(C)(O)ON
  CC(=O)ON.CC(C)C#N   ΔE = -106 ± 3 kJ/mol
  C=C(O)ON.CC(C)C#N   ΔE = 4 ± 3 kJ/mol
  CC(C)=C/N=C(\C)O.N=O   ΔE = 59 ± 3 kJ/mol
Reactions of C[SiH2]C1(Cl)CC1
  C[SiH](Cl)C1CC1   ΔE = -171 ± 2 kJ/mol
  C=C(CCl)[SiH2]C   ΔE = -24 ± 2 kJ/mol
  C/C=C(/Cl)[SiH2]C   ΔE = -35 ± 2 kJ/mol
  CC/C(Cl)=[SiH]/C   ΔE = 52 ± 2 kJ/mol
  C[SiH2]C1=CC1.Cl   ΔE = 160 ± 2 kJ/mol  (loss of hydrogen chloride)
  C[SiH]=C1CC1.Cl   ΔE = 182 ± 2 kJ/mol  (loss of hydrogen chloride)
Reactions of CC(C)(C#CCl)OP
  CC(C)=C=CCl.O=P   ΔE = 22 ± 2 kJ/mol
  CC(C)=C=C(Cl)OP   ΔE = -30 ± 2 kJ/mol  ([1,3] shift of a group)
Reactions of O=C1C2=CNN2C1(F)Cl
  N=CC1=NC(F)(Cl)C1=O   ΔE = -221 ± 3 kJ/mol  (ring opening)
  O=C=C1C=[NH+][N-]C1(F)Cl   ΔE = -170 ± 3 kJ/mol